Isomers by computed energy, kJ/mol (gas phase, no zero-point energy; best shapes found)

C=C/C=C(\CCC#N)C(C)=O  0
C/C=C/C(=C\CC#N)C(C)=O  18 ± 3
CC/C=C(/C=C\C#N)C(C)=O  20 ± 3
CC(=O)/C(=C/CC#N)C1CC1  57 ± 3
CC(=O)C(=C1CC1)C1CC1=N  239 ± 3

---

CC(C=O)C(C)(C)F  0
C/C(O)=C/C(C)(C)F  23 ± 2
C=C(CO)C(C)(C)F  53 ± 2
CC(C)(F)[C@H]1C[C@H]1O  76 ± 2

---

C=CC/C=C/C(=C)C  0
C=C/C=C\CC(=C)C  3 ± 1
C=C(C)/C=C/C1CC1  23 ± 1
C=C(C)C=C=CCC  37 ± 1
CC1=CC(C2CC2)C1  65 ± 1
CC(C)=C[C@H]1[C@@H]2C[C@H]12  104 ± 1
CC(C)=C[C@@H]1[C@@H]2C[C@H]12  113 ± 1

---

N=C/C=C\CCO  0
N/C=C\C=C\CO  4 ± 2
N[C@H]1C=C[C@H]1CO  56 ± 2

---

C[C@H]1C=C[Si](C)(C)[C@H]1N  0
C[Si](C)(C)/C=C\C=C\N  12 ± 3
C[Si](C)(C)/C=C\CC=N  31 ± 3

---

C/C=C/C=C/CC  0
C/C=C\C=C\CC  4 ± 1
C/C=C/C=C\CC  4 ± 1
C=CC/C=C\CC  33 ± 1
CC/C=C\C1CC1  51 ± 1
C1CC1CC1CC1  82 ± 1

---

CC1(C)COCSS1  0
CC(C)C1OCSS1  17 ± 2
CC1(C)COC(S)S1  22 ± 2
CC(C)(S)COC=S  36 ± 2
CC1(C)COCS1=S  57 ± 2
CC(C)=COCSS  74 ± 2
C=C(C)COCSS  92 ± 2

---

CN(C)C1=CCCC1  0
C=CCC(=C)N(C)C  80 ± 2
C=C(C1CC1)N(C)C  99 ± 2
CN(C)[C@]1(C)[C@H]2C[C@H]21  199 ± 2
[CH2-]C(=C1CC1)[NH+](C)C  363 ± 2

---

CC(=N)CC(C)=C(C)C  0
C=C(CC(C)=N)C(C)C  4 ± 3
C=C(C)C(C)(C)C(C)=N  5 ± 3
C=C1CC(C)(N)C1(C)C  47 ± 3

---

C/C(=C1\[SiH2]S1)[SiH](O)O  0
O[SiH](O)C1=C([SiH3])SC1  56 ± 2
C=C(C([SiH3])=S)[SiH](O)O  74 ± 2